Isomers, calculated energies in kcal/mol (gas phase, electronic energies; best shapes found; machine-learned potential, ±0.6 kcal/mol)

NOCC(N)C(=O)F  0.0
N=C(CON)C(O)F  13.6
N[C@@]1([C@@H](O)F)CON1  16.0
NOC[C@]1(N)O[C@H]1F  27.5

---

C/N=C/OC(=O)[SiH3]  0.0
C/N=C\OC(=O)[SiH3]  0.1
C=NC(O)C(=O)[SiH3]  10.8
C=N[C@H]1O[C@]1(O)[SiH3]  27.9

---

[SiH3][C@]1(Cl)C[C@@H](CS)CBO1  0.0
[SiH3][C@]1(Cl)COB[C@@H](CS)C1  1.8
[SiH3][C@]1(Cl)CC[C@H](CS)BO1  2.9
[SiH3]C1(Cl)C[O+]1[BH-]1CC1CS  92.5

---

[C-]#[N+]/C=C(/C)C(C)O[SiH3]  0.0
CC1=CN=C([SiH3])OC1C  1.9
CC1=C(C)OC([SiH3])N=C1  7.8
CC1=COC(C)([SiH3])N=C1  9.3
C/C=C(C)\C=N/C(=O)[SiH3]  10.9
C[C@]12C=N[C@H]([SiH3])O[C@H]1C2  25.6

---

N/C(CBr)=N/CCOCF  0.0
NC(CBr)(OCF)N1CC1  18.8
NC(Br)(CN1CC1)OCF  21.5
[NH3+]C([CH-]Br)(OCF)N1CC1  80.4

---

CC(=O)OCC(O)CO  0.0
CC(=O)OC(CO)CO  0.4
C[C@]1(O)OC[C@H](CO)O1  6.6